Isomers, calculated energies in eV (gas phase, electronic energies; best shapes found; from a machine-learned potential, ±0.03 eV)

CO/N=C1C(C)=C\1NN < CONC1=C(C)C/1=N\N < CON=C=C(C)[C]NN
0.00, 0.28, 0.66

---

O=C(O)C[C@H]1C[C@H](O)[SiH2]O1 < O=C1C[C@H](O)O[SiH2][C@H](O)C1 < O=C(O)CC(=O)CC(O)[SiH3] < O=C(O)/C=C(/O)CC(O)[SiH3] < O=C(O)C[C@]1(O)C[C@H]([SiH3])O1
0.00, 0.56, 1.39, 1.57, 1.82

---

CCC1=N[C@H](N)S[C@@H]1C < CCC1=C(C)SC(N)N1 < CCC(/N=C/N)C(C)=S < CCC(NC=N)C(C)=S
0.00, 0.22, 0.57, 0.63

---

N#CCC(O)CC(=O)CCF < N#CCC(O)/C=C(/O)CCF < N#CC[C@H]1C[C@@](O)(CCF)O1
0.00, 0.53, 0.61

---

CC1CNC(=O)C1 < CC1CNCC1=O < CC1CN=COC1 < CC1=CC(O)NC1 < C[C@H]1CN=C[C@@H]1O < C[C@H]1CN[C@@H]2O[C@H]12 < C[C@H]1CN[C@@H]1C=O
0.00, 0.90, 1.05, 1.18, 1.20, 1.75, 1.91

---

O=C=CPNC=O < NPC(=C=O)C=O < O=CC1=PNC1O < O=C=C1PNC1O
0.00, 0.23, 1.06, 1.21

---

C=C(P)CC=N < CC1(P)C=NC1 < PC1C[C]NC1 < P[C@]12CN[C@H]1C2 < P[C@@]12[CH-][C@@H]1[NH2+]C2
0.00, 0.39, 0.80, 1.02, 3.53

---

C=N/C=N\CCNC=O < C/N=C/NC/C=N\C=O < CN1C=NCCN1C=O < C=N/C=N\CC/N=C\O < CN1C2N=CCN1CO2 < CN1[C@H]2N=CCN1[C@@H]2O
0.00, 0.20, 0.26, 0.52, 1.07, 1.82

---

CC(C)(O)C1C=CSS1 < CC(C)(O)/C(S)=C/C=S < CC(C)(O)C(=S)C1CS1 < CC(C)(O)C(=S)CC=S < CC(C)=C(S)/C=C/SO < CC(C)(O)C(S)=C=CS
0.00, 0.59, 0.60, 0.86, 1.20, 1.39

---

CC1=C(O)OBCO1 < C[C@]12OB[C@@]1(O)CO2 < CC1=[O+]C[BH-](O)C1=O < CC1(O)OCBC1=O < CC12OC[BH-]3[O+]1C32O
0.00, 0.79, 1.12, 1.31, 1.44